Ring closure (ring of 3): 12 computed examples (gas phase, no zero-point energy)

(barrier; eV)
C#CCCC(=O)O[O-] → C#CCCC1([O-])OO1: 0.59 ± 0.01
O=C(CC1CCC1)O[O-] → [O-]C1(CC2CCC2)OO1: 0.49 ± 0.02
CC(=O)CCC(=O)O[O-] → CC(=O)CCC1([O-])OO1: 0.80 ± 0.02
O=C(CS)O[O-] → [O-]C1(CS)OO1: 0.48 ± 0.02
C#CCC(=O)O[O-] → C#CCC1([O-])OO1: 0.51 ± 0.01
CCCC(=O)O[O-] → CCCC1([O-])OO1: 0.48 ± 0.01
O=C(Cc1cccs1)O[O-] → [O-]C1(Cc2cccs2)OO1: 0.47 ± 0.03
C=CCC(=O)O[O-] → C=CCC1([O-])OO1: 0.51 ± 0.01
CC(C)(C)CC(=O)O[O-] → CC(C)(C)CC1([O-])OO1: 0.42 ± 0.02
O=C(CCl)O[O-] → [O-]C1(CCl)OO1: 0.90 ± 0.02
O=C(CCc1ccccc1)O[O-] → [O-]C1(CCc2ccccc2)OO1: 0.52 ± 0.02
O=C(CC(F)(F)F)O[O-] → [O-]C1(CC(F)(F)F)OO1: 0.88 ± 0.03